Lowest calculated barriers found (gas phase, electronic energies; relative to separate molecules; closed-shell steps only; ±0.8 kcal/mol)

{"reactant": "CC(N)N=C=N.F/C=C\\C1CC1", "reactions_kcal_mol": [{"product": "C[C@H](N=C=N)N[C@@H](F)CC1CC1", "reaction_energy": -26, "barrier": 58, "type": "addition"}]}